Computed reactions and their energies (gas phase, no zero-point energy; closed-shell steps only; from a machine-learned potential, ±3 kJ/mol)

[SiH3][C@@H:2]1OCN2CC[C@@]1([NH2:1])C2 → [SiH3][C-:2]1OCN2CCC1([NH3+:1])C2 ([1,3] hydrogen shift): broken C2-H3; formed N1-H3; ΔE = 293 kJ/mol

[SiH3][C@@H]1OCN2CC[C@@:2]1([NH2:1])[CH2:3]2 → [SiH3]C1OCN([CH3:3])CC[C:2]1=[NH:1] (rearrangement): broken N1-H4, C2-C3; formed C3-H4; ΔE = 44 kJ/mol

[SiH3][C@H]1OCN2C[C@@:2]1([NH2:1])[CH2:3]C2 → [SiH3]C1OCN(C[CH3:3])C[C:2]1=[NH:1] (rearrangement): broken N1-H4, C2-C3; formed C3-H4; ΔE = 44 kJ/mol

[SiH3][C@H:3]1OCN2CC[C@:2]1([NH2:1])C2 → [SiH3][CH2:3]OCN1CC[C:2](=[NH:1])C1 (rearrangement): broken N1-H4, C2-C3; formed C3-H4; ΔE = 61 kJ/mol